Loss of methylamine, calculated (gas phase, electronic energies; products apart; closed-shell steps only; from a machine-learned potential)

(barrier, reaction energy; kJ/mol)
CCCCSCN>>CCCC=S.CN  249 ± 2  97 ± 2
CPC(C)CN>>C/C=P\C.CN  323 ± 2  99 ± 2
CCN(C)CP(C)N(N)CN>>CCN(C)C/P=N/CN.CN  392 ± 9  53 ± 3
CNC=N>>CN.[C-]#[NH+]  371 ± 1  135 ± 1
CN[C@@]1(C)OCO[C@@H]1C>>C=C1OCOC1C.CN  317 ± 3  99 ± 3